Easiest reactions found, calculated (gas phase, no zero-point energy; reactants and products apart; closed-shell steps only)

product, reaction energy, barrier (eV)

**CNC(C)C/C=C/O**
C/C=N\C.C=CCO	1.08 ± 0.02	2.55 ± 0.02
CNC(C)CCC=O	-0.28 ± 0.02	2.77 ± 0.02  ([1,3] hydrogen shift)
C=CCO.C=CNC	1.12 ± 0.02	3.00 ± 0.02
C=CC/C=C/O.CN	0.94 ± 0.02	3.20 ± 0.02  (loss of methylamine)
C#CCC(C)NC.O	1.17 ± 0.02	3.75 ± 0.02  (loss of water)
C/C=C/O.C/C=N\C	0.84 ± 0.02	4.46 ± 0.02


**C=C1C(=O)CCC1(C)C**
CC1(C)CCC2=C1CO2	2.06 ± 0.02	3.06 ± 0.02  (ring closure (ring of 4))
C=C1C(O)=CCC1(C)C	0.37 ± 0.02	3.24 ± 0.02  ([1,3] hydrogen shift)
C=C=C(O)CCC(=C)C	1.97 ± 0.02	3.76 ± 0.02
C=CC(C)(C)C(=C)C=O	1.15 ± 0.02	3.99 ± 0.02
CC1(C)[C@H]2CC(=O)[C@]21C	1.11 ± 0.02	4.03 ± 0.09
C=CC(=O)CCC(=C)C	0.86 ± 0.02	4.27 ± 0.09


**C=CCC(C=N)(CN)SC=C**
C=CC/C(=C/NCC=S)CN	0.21 ± 0.03	1.47 ± 0.03  ([3,3] sigmatropic shift)
C=C/C=C(\C=N)CN.CC=S	0.52 ± 0.03	2.00 ± 0.03
C=CCN/C=C(\CN)SC=C	0.20 ± 0.03	2.17 ± 0.03  ([3,3] sigmatropic shift)
C=CSC1(C=N)CCCNC1	-0.69 ± 0.03	2.58 ± 0.03
C=CS[C@]1(CN)C=N[C@@H](C)C1	-0.85 ± 0.03	3.16 ± 0.03


**C[SiH2]C1SS1.NCOC(F)Cl**
C[Si@H](NCO[C@H](F)Cl)C1SS1.[H][H]	-0.48 ± 0.03	1.84 ± 0.03


**C[C@]12C[C@@H](N)[C@H]1N2**
CC1(CC=N)[CH-][NH2+]1	1.73 ± 0.02	2.20 ± 0.02
C=C1C[C@@H](N)[C@H]1N	-0.33 ± 0.02	3.12 ± 0.02
C[C@]12[CH-][C@@H]([NH3+])[C@H]1N2	3.16 ± 0.02	3.34 ± 0.02  ([1,3] hydrogen shift)
CC1(C)NC1C=N	-0.52 ± 0.02	3.79 ± 0.02


**C=C[C@H]1COC(=O)[C@@]1(C)O**
C/C=C\COC(=O)C(C)=O	0.39 ± 0.02	1.86 ± 0.02
C=C[C@H]1CO[C@@]2(O)O[C@@]12C	1.23 ± 0.02	2.23 ± 0.02
C=CC(CO)C(C)=O.[C-]#[O+]	0.79 ± 0.02	2.66 ± 0.02  (loss of carbon monoxide)
C[C@H]1O[C@]2(C)C(=O)OC[C@H]12	0.28 ± 0.02	2.95 ± 0.02
C[C@@H]1O[C@]2(C)C(=O)OC[C@H]12	0.30 ± 0.02	3.12 ± 0.02
C=CC1COC(=O)C1=C.O	0.65 ± 0.02	3.23 ± 0.02  (loss of water)
C[C@]12OCC[C@H]1COC2=O	-0.34 ± 0.02	3.34 ± 0.02
C=CCCOC(=O)C(C)=O	0.42 ± 0.02	3.92 ± 0.02
C=CC(COC=O)C(C)=O	0.34 ± 0.02	3.94 ± 0.09